Calculated reactions, lowest barriers found (gas phase, electronic energies; relative to separate molecules; products apart, ions in contact; from a machine-learned potential, ±0.7 kcal/mol)

C=P.O=C1C=C(O)C(=O)O1
→ CPC1C(=O)OC(=O)C1=O: Ea = 14.7 kcal/mol   ΔE = -26.7 kcal/mol
→ C=PC1(O)CC(=O)OC1=O: Ea = 35.6 kcal/mol   ΔE = -17.2 kcal/mol
→ O=C1OC2=CC1(O)CPO2: Ea = 38.8 kcal/mol   ΔE = 23.0 kcal/mol
→ O=C1OC2=CC1(O)PCO2: Ea = 43.1 kcal/mol   ΔE = 37.4 kcal/mol
→ O=C1OC2=C(O)C1PCO2: Ea = 45.9 kcal/mol   ΔE = 37.8 kcal/mol
→ O=C1C=C(O)C(=O)OPC1: Ea = 47.8 kcal/mol   ΔE = -25.2 kcal/mol

C=CC=C.CC#CC1=CC(=O)OC1=O
→ CC#C[C@@]12CC=CC[C@@H]1C(=O)OC2=O: Ea = 14.4 kcal/mol   ΔE = -38.3 kcal/mol
→ C=C[C@@H]1CC(C)=C=C2C(=O)OC(=O)[C@@H]21: Ea = 24.7 kcal/mol   ΔE = -10.4 kcal/mol
→ C=C=C(C1=CC(=O)OC1=O)C(C)C=C: Ea = 35.2 kcal/mol   ΔE = -21.7 kcal/mol

CCC1=C(CCN)OC1
→ C=C(CC)C(=O)CCN: Ea = 28.4 kcal/mol   ΔE = -27.8 kcal/mol
→ C=O.CCC#CCCN: Ea = 71.7 kcal/mol   ΔE = 20.4 kcal/mol
→ CC/C(CO)=C1\CCN1: Ea = 87.6 kcal/mol   ΔE = -4.0 kcal/mol

O=C1C=C(Cl)C(=O)O1.[SiH4]
→ O=C1C=C(Cl)C(O[SiH3])O1: Ea = 40.0 kcal/mol   ΔE = -33.4 kcal/mol
→ O=C/C=C(/Cl)C(=O)O[SiH3]: Ea = 43.4 kcal/mol   ΔE = -25.6 kcal/mol
→ O=C1OC(=O)[C@@H](Cl)[C@@H]1[SiH3]: Ea = 52.3 kcal/mol   ΔE = -28.5 kcal/mol
→ O=C1CC([SiH3])(Cl)C(=O)O1: Ea = 52.3 kcal/mol   ΔE = -27.9 kcal/mol
→ O=C1OC(O[SiH3])=CC1Cl: Ea = 69.5 kcal/mol   ΔE = -30.0 kcal/mol

CN1[C]C(=N)[C]SC1=O
→ CN1[C]C2=NC2SC1=O: Ea = 22.7 kcal/mol   ΔE = -23.5 kcal/mol

CCN1C=C1.CON=C=N
→ CC[NH+]1C=C1.CON=C=[N-]: Ea = -1.6 kcal/mol   ΔE = -4.2 kcal/mol

C=C/C=C/OC.CC(C)C1=CC(=O)OC1=O
→ CO[C@@H]1C=CC[C@@H]2C(=O)OC(=O)[C@@]21C(C)C: Ea = 17.5 kcal/mol   ΔE = -31.6 kcal/mol

O=C1C=C(Br)C(=O)O1.[N-]=[N+]=N
→ O=C1OC(=O)[C@@]2(Br)N=NN[C@@H]12: Ea = 19.6 kcal/mol   ΔE = -16.6 kcal/mol
→ O=C1OC(=O)[C@@]2(Br)NN=N[C@@H]12: Ea = 20.8 kcal/mol   ΔE = -17.9 kcal/mol
→ O=C1C=C(Br)C2(NN=NO2)O1: Ea = 27.2 kcal/mol   ΔE = 11.4 kcal/mol
→ O=C1OC2(C=C1Br)NN=NO2: Ea = 28.6 kcal/mol   ΔE = 12.5 kcal/mol
→ [N-]=[N+]=NC1(O)OC(=O)C=C1Br: Ea = 29.2 kcal/mol   ΔE = -3.8 kcal/mol
→ [N-]=[N+]=NC1(O)C=C(Br)C(=O)O1: Ea = 29.6 kcal/mol   ΔE = -2.7 kcal/mol
→ [N-]=[N+]=NC1(Br)CC(=O)OC1=O: Ea = 33.5 kcal/mol   ΔE = -16.9 kcal/mol